COC(=O)/C=C/C#N with 6 partners: lowest computed barriers found (gas phase, electronic energies; reactants and products apart; ±0.7 kcal/mol)

| partner | products | barrier (kcal/mol) | reaction energy (kcal/mol) |
|---|---|---|---|
| pyrrole | COC(=O)[C@H]1C=C=N[C@H]2C=CN[C@H]21 | 43.3 | 35.9 |
| silane | CO/C(=C/CC#N)O[SiH3] | 36.8 | -27.9 |
| phosphaethene | COC1=CC(C#N)CPO1 | 18.5 | -27.6 |
| hydrogen chloride | COC(O)(Cl)/C=C/C#N | 24.2 | 8.4 |
| dimethylamine | CN(C)C(=O)/C=C/C#N.CO | 34.0 | -1.2 |
| ozone | COC(=O)[C@H]1OOO[C@@H]1C#N | 7.3 | -44.4 |